Loss of methanethiol: 7 computed examples (gas phase, no zero-point energy; products apart; closed-shell steps only; ±0.7 kcal/mol)

(barrier, reaction energy; kcal/mol)
C=C[C@H](Br)[C@@](O)(OC)SC>>C=CC(Br)C(=O)OC.CS  37.8  -4.0
CCC1=C([SiH3])C(O)(SC)CC1>>CCC1=C([SiH3])C(=O)CC1.CS  40.5  +5.9
CSC(C)NNCO>>C/C=N/NCO.CS  49.4  +10.9
CCC1=C([SiH3])C(O)(SC)CC1>>CCC1=C([SiH3])C(O)=CC1.CS  53.3  +20.4
C=NSC(=S)CCSC>>C=CC(=S)SN=C.CS  65.2  +23.3
C/N=C(\O)C(C)(N)CS>>C/N=C(\[O-])C(C)=[NH2+].CS  75.5  +26.3
CN(CS)CCC[SiH](C)C>>CN1CCC[Si]1(C)C.CS  91.3  -17.2